Isomers by computed energy, kJ/mol (gas phase, no zero-point energy; best shapes found)

| isomer | energy |
|---|---|
| C[C@@H]1CN[C@H](C)[C@@H]1Cl | 0 |
| C/C=N\CC(C)CCl | 51 ± 2 |
| C[C]NCC(C)CCl | 185 ± 2 |

| isomer | energy |
|---|---|
| CC[C@@]1(C)CCC[C@@H]1CO | 0 |
| CC[C@@]1(C)CCOC[C@H]1C | 10 ± 2 |
| C=C(C)C(C)(CC)CCO | 65 ± 2 |

| isomer | energy |
|---|---|
| O=C=CC(=O)CPCO | 0 |
| O=C=C=C(O)CPCO | 100 ± 3 |
| O=C(C#CO)CPCO | 170 ± 3 |

| isomer | energy |
|---|---|
| CCC(CS)C(=N)C(C)(C)Br | 0 |
| CCC(CN)C(=S)C(C)(C)Br | 15 ± 3 |
| CC[C@@H]1CN[C@]1(S)C(C)(C)Br | 57 ± 3 |

| isomer | energy |
|---|---|
| CCC(N)(F)c1cn(C)nn1 | 0 |
| C=N[C@H]1CC[C@](N)(F)/C1=N/N | 72 ± 3 |
| C/N=C1\CC[C@](N)(F)[C@H]1N=N | 81 ± 3 |
| C/N=C1/CC[C@](N)(F)[C@H]1N=N | 99 ± 3 |
| C=N[C@H]1CC[C@](N)(F)[C@@H]1N=N | 113 ± 3 |
| C=N[C@H]1CC[C@](N)(F)[C@H]1N=N | 118 ± 3 |
| CN1NN=C2[C@@H]1CC[C@]2(N)F | 127 ± 3 |

| isomer | energy |
|---|---|
| CCC(C)(C)C#CC=O | 0 |
| CC1C(=C=CO)C1(C)C | 97 ± 2 |
| CCC1(C)CC1=C=CO | 101 ± 2 |